Computed reactions, easiest found (gas phase, electronic energies; products apart; closed-shell steps only; from a machine-learned potential)

Reactant: CC#CC([SiH3])=C=N
Product: CC#CC(=[SiH2])C=N
Barrier: 48.9 ± 0.6 kcal/mol
Reaction energy: 11.2 ± 0.5 kcal/mol

Reactant: CC#CC([SiH3])=C=N
Product: CC=C=C([SiH3])C#N
Barrier: 60.5 ± 0.5 kcal/mol
Reaction energy: -20.1 ± 0.5 kcal/mol

Reactant: CC#CC([SiH3])=C=N
Product: C=C=C=C([SiH3])[C]N
Barrier: 62.3 ± 0.5 kcal/mol
Reaction energy: 39.1 ± 0.5 kcal/mol

Reactant: CC#CC([SiH3])=C=N
Product: CC#CC1([SiH3])C=N1
Barrier: 63.2 ± 0.5 kcal/mol
Reaction energy: 25.8 ± 0.5 kcal/mol

Reactant: CC#CC([SiH3])=C=N
Product: C=C=C=C([SiH3])C=N
Barrier: 76.1 ± 0.5 kcal/mol
Reaction energy: 4.8 ± 0.5 kcal/mol

Reactant: C/C(N)=C(\F)CON
Product: C=C(F)C(C)N.N=O
Barrier: 49.7 ± 0.6 kcal/mol
Reaction energy: 24.9 ± 2.1 kcal/mol